Computed reactions and their energies (gas phase, electronic energies; products apart; machine-learned potential, ±3 kJ/mol)

{"reactant": "CC1(Cl)COCCCP1", "reactions_kj_mol": [{"product": "CC1=[PH](Cl)CCCOC1", "reaction_energy": 47, "type": "[1,2] shift of a group"}, {"product": "C=C1COCCCP1.Cl", "reaction_energy": 83, "type": "loss of hydrogen chloride"}, {"product": "CC1=COCCCP1.Cl", "reaction_energy": 64, "type": "loss of hydrogen chloride"}, {"product": "CC1=PCCCOC1.Cl", "reaction_energy": 73, "type": "loss of hydrogen chloride"}, {"product": "CC1(PCl)CCCOC1", "reaction_energy": -77}, {"product": "C=CCPC(C)(Cl)CO", "reaction_energy": 35}, {"product": "C.ClC1=PCCCOC1", "reaction_energy": 92, "type": "loss of methane"}, {"product": "COCCC/P=C(/C)Cl", "reaction_energy": 74}, {"product": "COCCC/P=C(\\C)Cl", "reaction_energy": 86}]}
{"reactant": "[BH3-]/[O+]=C(/C)C=C", "reactions_kj_mol": [{"product": "BO/C(C)=C\\C", "reaction_energy": -153, "type": "[1,5] hydrogen shift"}, {"product": "BO/C(C)=C/C", "reaction_energy": -150, "type": "[1,5] hydrogen shift"}]}